Calculated reactions (gas phase, no zero-point energy; relative to separate molecules; from a machine-learned potential, ±0.6 kcal/mol)

CS.O=C(O)/C=C\CCl
  CSC(CCl)CC(=O)O   barrier 45.5 kcal/mol  (addition)
  CSC(=O)/C=C\CCl.O   barrier 45.6 kcal/mol
  CSC(CCCl)C(=O)O   barrier 46.8 kcal/mol  (addition)
  OC(O)(/C=C\CCl)CS   barrier 80.6 kcal/mol  (addition)